Calculated relative energies of isomers, kJ/mol (gas phase, electronic energies; best shapes found; from a machine-learned potential, ±3 kJ/mol)

CP(C)[Si]1(C(N)=O)CO1 < C=P[Si](C)(CO)C(N)=O < CP1C[Si]1(CO)C(N)=O < C=PC[SiH](CO)C(N)=O < CP(C)[Si]1(CO)NC1=O < CP1C[Si]1(CO)C(=N)O < CP1C[Si@@]12CO[C@@]2(N)O
0, 42, 52, 76, 83, 106, 173

N#CCCc1cccc(C(F)F)c1 < N=C=CCc1cccc(C(F)F)c1 < C=C=NC1C=CC(C(F)F)=CC1=C
0, 114, 257